Computed reactions, easiest found (gas phase, electronic energies; products apart; from a machine-learned potential, ±0.7 kcal/mol)

C=NC(C)(O)C(=C)CC
1. C=C(CC)C(C)=O.C=N; barrier 42.7 kcal/mol; ΔE 7.7 kcal/mol
2. C#N.CC/C(C)=C(\C)O; barrier 44.8 kcal/mol; ΔE 1.3 kcal/mol  (loss of hydrogen cyanide)
3. C/C=C1\CCNC1(C)O; barrier 58.6 kcal/mol; ΔE -17.5 kcal/mol
4. C=NC(=C)C(=C)CC.O; barrier 62.2 kcal/mol; ΔE 12.7 kcal/mol  (loss of water)
5. C=N[C@]1(C)O[C@]1(C)CC; barrier 62.5 kcal/mol; ΔE 4.2 kcal/mol
6. C#CCC.C/N=C(/C)O; barrier 66.4 kcal/mol; ΔE 24.8 kcal/mol
7. C.C=NC(=O)C(=C)CC; barrier 91.5 kcal/mol; ΔE 2.0 kcal/mol  (loss of methane)

COS(=O)(=O)OCCCO
1. C=CCO.COS(=O)(=O)O; barrier 46.2 kcal/mol; ΔE 16.2 kcal/mol
2. C=CCOS(=O)(=O)OC.O; barrier 71.2 kcal/mol; ΔE 12.3 kcal/mol  (loss of water)
3. C=O.CCCO.O=S(=O)=O; barrier 72.5 kcal/mol; ΔE 37.0 kcal/mol
4. COS1(=O)(O)OCC1CO; barrier 79.6 kcal/mol; ΔE 56.4 kcal/mol
5. CC(CO)COS(=O)(=O)O; barrier 80.3 kcal/mol; ΔE -15.3 kcal/mol
6. O=S1(O)(OCCCO)CO1; barrier 86.8 kcal/mol; ΔE 67.2 kcal/mol
7. C=O.CCOS(=O)(=O)OC; barrier 97.5 kcal/mol; ΔE 16.9 kcal/mol  (loss of formaldehyde)